Lowest calculated barriers found (gas phase, electronic energies; reactants and products apart; closed-shell steps only; from a machine-learned potential)

CS[C@@H]1CC[C@@H]1S(C)(=O)=O
1. C=CS(C)(=O)=O.C=CSC; ΔE 21.7 ± 0.7 kcal/mol, barrier 60.6 ± 2.1 kcal/mol  (retro-[2+2] cycloaddition)
2. CSC1CCC1=S(C)(=O)O; ΔE 46.8 ± 0.7 kcal/mol, barrier 63.1 ± 0.7 kcal/mol  ([1,3] hydrogen shift)
3. C=S(=O)(O)C1CCC1SC; ΔE 42.9 ± 0.7 kcal/mol, barrier 63.3 ± 0.7 kcal/mol  ([1,3] hydrogen shift)

CC1=NCNO1.O=C=NN=S
1. CC1=[N+](C(=O)/N=N\[S-])CNO1; ΔE -6.2 ± 0.8 kcal/mol, barrier 1.4 ± 0.8 kcal/mol  (addition)
2. CC1=NC(N(C=O)N=S)NO1; ΔE -23.6 ± 0.8 kcal/mol, barrier 36.0 ± 0.8 kcal/mol  (addition)

N#CC1(N)CC1=O
1. C=C([O-])C(=[NH2+])C#N; ΔE -4.0 ± 0.6 kcal/mol, barrier 9.6 ± 0.5 kcal/mol  (ring opening)
2. C=C(N)C#N.[C-]#[O+]; ΔE -25.3 ± 0.5 kcal/mol, barrier 23.5 ± 0.5 kcal/mol  (retro-[2+1] cycloaddition)
3. C=C(N)C(=O)C#N; ΔE -27.8 ± 0.5 kcal/mol, barrier 56.4 ± 0.5 kcal/mol

CS(=O)(=O)[C@@H]1CC[C@@H]1C1CC1
1. C=CC1CC1.C=CS(C)(=O)=O; ΔE 25.6 ± 0.8 kcal/mol, barrier 65.5 ± 2.2 kcal/mol  (retro-[2+2] cycloaddition)
2. CS(=O)(O)=C1CCC1C1CC1; ΔE 52.5 ± 0.8 kcal/mol, barrier 70.7 ± 0.8 kcal/mol  ([1,3] hydrogen shift)

BSCCC=C.COC1(N)CO1
1. BSCC[C@@H](C)N[C@]1(OC)CO1; ΔE -18.6 ± 0.8 kcal/mol, barrier 60.2 ± 0.8 kcal/mol  (addition)
2. BSCC[C@@H](C)[C@@H]1O[C@]1(N)OC; ΔE -29.0 ± 0.8 kcal/mol, barrier 91.8 ± 0.9 kcal/mol  (addition)

OB(O)[C@@H]1CC[C@H]1C(F)(F)F
1. F.OB(O)C1CCC1=C(F)F; ΔE 35.2 ± 0.8 kcal/mol, barrier 74.0 ± 0.8 kcal/mol  (loss of hydrogen fluoride)
2. C=CB(O)O.C=CC(F)(F)F; ΔE 23.8 ± 0.8 kcal/mol, barrier 78.9 ± 2.1 kcal/mol  (retro-[2+2] cycloaddition)

C=C[C@@H](O)[C@@](C)(O)CC
1. C/C=C\O.CCC(C)=O; ΔE 8.2 ± 0.4 kcal/mol, barrier 45.8 ± 0.4 kcal/mol
2. C/C=C/O.C=C(O)CC; ΔE 20.0 ± 0.4 kcal/mol, barrier 63.2 ± 0.4 kcal/mol
3. C=CC(O)C(=C)CC.O; ΔE 18.4 ± 0.4 kcal/mol, barrier 72.5 ± 0.4 kcal/mol  (loss of water)
4. C=C/C(O)=C(\C)CC.O; ΔE 10.0 ± 0.4 kcal/mol, barrier 73.1 ± 0.4 kcal/mol  (loss of water)
5. C.C=CC(O)C(=O)CC; ΔE 7.9 ± 0.4 kcal/mol, barrier 87.1 ± 0.4 kcal/mol  (loss of methane)
6. C=CC(O)C(C)=O.CC; ΔE 10.3 ± 0.4 kcal/mol, barrier 88.3 ± 0.4 kcal/mol  (loss of ethane)
7. C=CCO.CCC(C)=O; ΔE 13.9 ± 0.4 kcal/mol, barrier 89.0 ± 0.4 kcal/mol
8. CC[C@@]1(O)CCC[C@H]1O; ΔE -14.5 ± 0.4 kcal/mol, barrier 110.4 ± 0.4 kcal/mol

N[C@@H]1CC[C@@H]1C1CCC1
1. N=CCCCC1CCC1; ΔE -7.4 ± 0.6 kcal/mol, barrier 87.1 ± 0.6 kcal/mol

C#CCC#N.C/C(O)=C(/P)Br
1. CC(=O)C(P)(Br)/C=C/CC#N; ΔE -45.6 ± 0.8 kcal/mol, barrier 25.7 ± 0.8 kcal/mol  (addition)
2. C=C(CC#N)C(P)(Br)C(C)=O; ΔE -45.3 ± 0.8 kcal/mol, barrier 27.4 ± 0.8 kcal/mol  (addition)

COC(=O)[C@@H]1CC[C@H]1CC(=O)O
1. COC(=O)[C@@H]1CC[C@H]1C.O=C=O; ΔE -4.2 ± 0.5 kcal/mol, barrier 77.1 ± 0.5 kcal/mol  (loss of carbon dioxide)
2. COC(=O)CCC/C=C/C(=O)O; ΔE -4.0 ± 0.5 kcal/mol, barrier 80.8 ± 0.5 kcal/mol
3. C=O.O=C(O)C[C@@H]1CC[C@H]1[C]O; ΔE 86.7 ± 0.5 kcal/mol, barrier 107.8 ± 0.5 kcal/mol  (loss of formaldehyde)

Cl[C@@H]1CC[C@@H]1C1CC1
1. ClC(C1CC1)C1CC1; ΔE 2.2 ± 0.6 kcal/mol, barrier 58.6 ± 0.6 kcal/mol
2. C=CC[C@H]1CC[C@H]1Cl; ΔE -5.6 ± 0.6 kcal/mol, barrier 69.9 ± 2.1 kcal/mol
3. C=C(C)[C@H]1CC[C@H]1Cl; ΔE -8.3 ± 0.6 kcal/mol, barrier 71.3 ± 2.1 kcal/mol

FC(F)(F)OC1CCC1
1. C1=CCC1.OC(F)(F)F; ΔE 22.3 ± 0.6 kcal/mol, barrier 66.3 ± 0.6 kcal/mol
2. FC1CCC1.O=C(F)F; ΔE 11.8 ± 0.6 kcal/mol, barrier 66.3 ± 0.6 kcal/mol
3. C=C.C=COC(F)(F)F; ΔE 25.9 ± 0.6 kcal/mol, barrier 71.0 ± 2.1 kcal/mol  (retro-[2+2] cycloaddition)
4. C=CCCOC(F)(F)F; ΔE -0.9 ± 0.6 kcal/mol, barrier 78.4 ± 0.7 kcal/mol
5. CC/C=C/OC(F)(F)F; ΔE -1.3 ± 0.6 kcal/mol, barrier 80.5 ± 2.1 kcal/mol
6. O=CCCCC(F)(F)F; ΔE -14.1 ± 0.6 kcal/mol, barrier 104.2 ± 2.1 kcal/mol